Computed reactions, easiest found (gas phase, no zero-point energy; reactants and products apart; from a machine-learned potential)

C=C=CONC(=O)Br

| product | reaction energy (kcal/mol) | barrier (kcal/mol) | kind |
|---|---|---|---|
| C=C(C=O)OC(=N)Br | -45.6 ± 0.6 | 27.5 ± 0.6 | [3,3] sigmatropic shift |
| Br.C=C=CON=C=O | 24.6 ± 0.6 | 39.8 ± 0.6 | loss of hydrogen bromide |
| C#CC[NH+]([O-])C(=O)Br | 28.3 ± 0.6 | 45.0 ± 0.6 | [2,3] sigmatropic shift |
| C=C=CO/N=C(/O)Br | 12.2 ± 0.6 | 51.3 ± 0.6 | [1,3] hydrogen shift |
| C#CC.O=NC(=O)Br | 30.2 ± 0.6 | 54.7 ± 0.6 |  |
| C=C1CON=C(Br)O1 | -10.5 ± 0.6 | 68.7 ± 0.6 |  |

C#N.O=C1C=C(CO)C(=O)O1

| product | reaction energy (kcal/mol) | barrier (kcal/mol) | kind |
|---|---|---|---|
| N=CC1C(=O)OC(=O)/C1=C/O | -12.5 ± 0.8 | 35.9 ± 0.8 | addition |
| C=NC1C(=O)OC(=O)/C1=C/O | -8.4 ± 0.8 | 42.7 ± 0.8 | addition |
| N=COC1=C=C(CO)C(=O)O1 | 66.4 ± 0.8 | 68.3 ± 0.8 | addition |
| O=C1OC2=CC1(CO)N=CO2 | 62.7 ± 0.8 | 71.0 ± 0.8 | [4+2] cycloaddition |
| O=C1OC2=C(CO)C1N=CO2 | 65.3 ± 0.8 | 72.8 ± 0.8 | [4+2] cycloaddition |
| O=C1OC(=O)[C@]2(CO)C=N[C@H]12 | 7.7 ± 0.8 | 74.1 ± 0.9 | [2+2] cycloaddition |

Br.Nc1ccc(C2=CC(=O)OC2=O)cc1

| product | reaction energy (kcal/mol) | barrier (kcal/mol) | kind |
|---|---|---|---|
| Nc1ccc(/C(=C/C(=O)O)C(=O)Br)cc1 | 0.9 ± 1.1 | 29.1 ± 1.1 |  |
| Nc1ccc(/C(=C/C(=O)Br)C(=O)O)cc1 | 1.4 ± 1.1 | 30.9 ± 1.1 |  |
| NC1=C[C@H](Br)[C@@H](C2=CC(=O)OC2=O)C=C1 | 16.2 ± 1.1 | 34.7 ± 1.1 | addition |

CN.O=C1C=C(C(F)(F)F)C(=O)O1

| product | reaction energy (kcal/mol) | barrier (kcal/mol) | kind |
|---|---|---|---|
| CNC(=O)/C=C(\C(=O)O)C(F)(F)F | -18.1 ± 0.9 | 15.0 ± 0.9 |  |
| CNC(=O)/C(=C\C(=O)O)C(F)(F)F | -19.6 ± 0.9 | 15.4 ± 0.9 |  |
| CNC1(O)C=C(C(F)(F)F)C(=O)O1 | -10.1 ± 0.9 | 26.4 ± 0.9 | addition |
| CNC1C(=O)OC(O)=C1C(F)(F)F | -3.2 ± 0.9 | 59.0 ± 0.9 | addition |

C#N.O=CC1=CC(=O)OC1=O

| product | reaction energy (kcal/mol) | barrier (kcal/mol) | kind |
|---|---|---|---|
| O=C1OC(=O)C2N=COC=C12 | -13.3 ± 0.8 | 24.3 ± 0.8 | [4+2] cycloaddition |
| N=CC1C(=O)OC(=O)C1=C=O | -14.2 ± 0.8 | 43.9 ± 0.8 | addition |
| C=NC1C(=O)OC(=O)C1=C=O | -3.6 ± 0.8 | 46.4 ± 0.8 | addition |
| O=Cc1cc(=O)ncoc1=O | 2.1 ± 0.8 | 58.7 ± 0.8 |  |
| O=CC1=C2OC=NC1C(=O)O2 | 59.6 ± 0.8 | 67.1 ± 0.8 | [4+2] cycloaddition |
| O=CC12C=C(OC=N1)OC2=O | 65.0 ± 0.8 | 72.3 ± 0.8 | [4+2] cycloaddition |

COC1=CC(=O)OC1=O.Nc1ccccc1

| product | reaction energy (kcal/mol) | barrier (kcal/mol) | kind |
|---|---|---|---|
| CO[C@]12C(=O)OC(=O)[C@H]1[C@@]1(N)C=C[C@@H]2C=C1 | 7.7 ± 1.1 | 30.5 ± 1.1 | [4+2] cycloaddition |
| NC1=CC(COC2=CC(=O)OC2=O)C=CC1 | 8.1 ± 1.1 | 69.5 ± 1.1 | addition |

N.O=C1C=C(c2ccco2)C(=O)O1

| product | reaction energy (kcal/mol) | barrier (kcal/mol) | kind |
|---|---|---|---|
| NC(=O)/C(=C\C(=O)O)c1ccco1 | -10.1 ± 0.9 | 29.4 ± 0.9 |  |
| NC1(O)OC(=O)C=C1c1ccco1 | -3.2 ± 0.9 | 35.2 ± 0.9 | addition |
| NC1C(=O)OC(O)=C1c1ccco1 | 6.4 ± 0.9 | 70.2 ± 1.0 | addition |
| NC1(c2ccco2)C=C(O)OC1=O | 15.2 ± 0.9 | 75.4 ± 0.9 | addition |

CCN(N)CF.O=C=C/C=N\S

| product | reaction energy (kcal/mol) | barrier (kcal/mol) | kind |
|---|---|---|---|
| CCN(CF)NC(=O)C/C=N\S | -34.8 ± 0.8 | 46.9 ± 0.8 | addition |